[R]C=CC=O with hydroxide (hydrogen transfer between molecules): computed barriers against R (electronic energies, gas phase; relative to the pair in contact; products in contact; lowest routes found)

R = chloromethyl: O=C/C=C/CCl.[OH-] → O.[O-]C=C=CCCl

| R | barrier (kcal/mol) | reaction energy (kcal/mol) |
|---|---|---|
| 4-pyridyl | 4.2 ± 0.8 | -5.1 ± 0.8 |
| methoxy | 5.1 ± 0.3 | -5.4 ± 0.3 |
| chloromethyl | 7.3 ± 0.5 | -2.1 ± 0.5 |
| H | 9.0 ± 0.2 | 4.0 ± 0.2 |
| dimethylamino | 15.4 ± 0.6 | 11.7 ± 0.6 |